Calculated reactions, lowest barriers found (gas phase, no zero-point energy; products apart; closed-shell steps only; machine-learned potential, ±3 kJ/mol)

From N=C1NCSC(O)=C1O

| product | barrier (kJ/mol) | reaction energy (kJ/mol) |
|---|---|---|
| [NH2+]=C1NCSC(O)=C1[O-] | 63 | 32 |
| C=[NH+]C(=N)/C(O)=C(/O)[S-] | 174 | 110 |
| N=C1NC[SH+]C([O-])=C1O | 244 | 160 |
| C=N.N=C=C(O)C(O)=S | 257 | 199 |
| C=NC(=N)C(O)C(O)=S | 293 | 59 |
| NC1=C(O)C(=O)SCN1 | 372 | -53 |

From NC1=C(O)CNOO1

| product | barrier (kJ/mol) | reaction energy (kJ/mol) |
|---|---|---|
| N=C/C(O)=C(/N)OO | 246 | -126 |